Computed reactions and barriers (gas phase, electronic energies; reactants and products apart; ±3 kJ/mol)

CC(=O)/[CH:2]=[CH:1]/[SiH3].CN(C)[CH3:3] → CC(=O)[CH:2]([CH2:1][SiH3])[CH2:3]N(C)C (addition): broken C3–H4; formed C1–H4, C2–C3; Ea = 180 kJ/mol; ΔE -97 kJ/mol

CC(=O)/C=[CH:1]/[SiH3:2].CN(C)[CH3:3] → CC(=O)C=[CH2:1].CN(C)[CH2:3][SiH3:2] (exchange): broken C1–Si2, C3–H4; formed C1–H4, Si2–C3; Ea = 365 kJ/mol; ΔE 17 kJ/mol